C#CC=O with 11 partners: lowest computed barriers found (gas phase, no zero-point energy; relative to separate molecules; closed-shell steps only; machine-learned potential)

- methylenetrimethylphosphorane → C#CC1CP(C)(C)(C)O1 (barrier -0.30 ± 0.03 eV, reaction energy -1.44 ± 0.03 eV)
- phosphoric acid → C#CC(O)OP(=O)(O)O (barrier 0.33 ± 0.03 eV, reaction energy -0.47 ± 0.03 eV)
- hydrogen bromide → OC=C=CBr (barrier 0.79 ± 0.02 eV, reaction energy -0.56 ± 0.02 eV)
- 1-methoxybutadiene → COC1C=CCC(C=O)=C1 (barrier 0.82 ± 0.02 eV, reaction energy -2.70 ± 0.02 eV)
- dimethylamine → C#CC(O)N(C)C (barrier 0.89 ± 0.02 eV, reaction energy -0.72 ± 0.02 eV)
- aniline → N[C@@]12C=C[C@@H](C=C1)C=C2C=O (barrier 1.08 ± 0.03 eV, reaction energy -0.41 ± 0.03 eV)
- silane → C=C=CO[SiH3] (barrier 1.40 ± 0.02 eV, reaction energy -1.98 ± 0.02 eV)
- hydrogen cyanide → N=CC=C=C=O (barrier 1.44 ± 0.02 eV, reaction energy -0.65 ± 0.02 eV)
- imidazole → C1=CO[C@H]2N=CN[C@H]2C=1 (barrier 1.46 ± 0.03 eV, reaction energy 0.67 ± 0.03 eV)
- hydrogen fluoride → OC=C=CF (barrier 1.50 ± 0.02 eV, reaction energy -0.20 ± 0.02 eV)
- trimethylamine → CN(C)CC=C=CO (barrier 2.85 ± 0.03 eV, reaction energy -0.83 ± 0.02 eV)